O=C=NCCF with 6 partners: lowest computed barriers found (electronic energies, gas phase; relative to the pair in contact; products in contact; ±3 kJ/mol)

- acetaldehyde enolate → C=CO/C([O-])=N\CCF (barrier 6 kJ/mol, reaction energy -42 kJ/mol)
- acetate → CC(=O)O/C([O-])=N\CCF (barrier 21 kJ/mol, reaction energy 16 kJ/mol)
- dihydrogen phosphate → O=P([O-])(O)O/C(O)=N\CCF (barrier 35 kJ/mol, reaction energy -6 kJ/mol)
- nitronium → N#[O+].[O+]#CN([O-])CCF (barrier 127 kJ/mol, reaction energy 60 kJ/mol)
- bromide → [O-]/C(F)=N/CCBr (barrier 143 kJ/mol, reaction energy 71 kJ/mol)
- methoxymethyl cation → C=O.C[O+]=C=NCCF (barrier 218 kJ/mol, reaction energy 54 kJ/mol)